Lowest calculated barriers found (gas phase, no zero-point energy; products apart; from a machine-learned potential, ±3 kJ/mol)

{
  "reactant": "COCSN=C=C(C)CN",
  "reactions_kj_mol": [
    {
      "product": "C=N.CC#CNSCOC",
      "reaction_energy": 157,
      "barrier": 229
    },
    {
      "product": "C=O.CSN=C=C(C)CN",
      "reaction_energy": 39,
      "barrier": 324,
      "type": "loss of formaldehyde"
    }
  ]
}

{
  "reactant": "CCCCC/C(O)=C(\\F)C=S",
  "reactions_kj_mol": [
    {
      "product": "CCCCCC(=O)/C(F)=C\\S",
      "reaction_energy": -3,
      "barrier": 24,
      "type": "[1,5] hydrogen shift"
    },
    {
      "product": "C[C@@H]1CCC[C@]1(O)[C@@H](F)C=S",
      "reaction_energy": -9,
      "barrier": 391
    },
    {
      "product": "CCCCC.O=C=C(F)C=S",
      "reaction_energy": 154,
      "barrier": 406
    }
  ]
}

{
  "reactant": "C=C(C)[C@@H](O)[C@@H]1OCS1",
  "reactions_kj_mol": [
    {
      "product": "C=C(C)C(O)C=O.C=S",
      "reaction_energy": 34,
      "barrier": 154,
      "type": "retro-[2+2] cycloaddition"
    },
    {
      "product": "C=C(C)C(O)C=S.C=O",
      "reaction_energy": 40,
      "barrier": 159,
      "type": "retro-[2+2] cycloaddition"
    }
  ]
}

{
  "reactant": "C[C@@H]1O[C@@H](NO)O[Si@@H](C)S1",
  "reactions_kj_mol": [
    {
      "product": "C/C=[S+]/[SiH](C)[O-].O=CNO",
      "reaction_energy": 201,
      "barrier": 140,
      "type": "retro-[4+2] cycloaddition"
    },
    {
      "product": "C[C@H](O/C=N/O)S[Si@H](C)O",
      "reaction_energy": -6,
      "barrier": 184
    },
    {
      "product": "C[C@@H]1OC(=N)O[Si@@H](C)S1.O",
      "reaction_energy": -136,
      "barrier": 298,
      "type": "loss of water"
    },
    {
      "product": "C=[SiH]O[C@H](NO)O[C@@H](C)S",
      "reaction_energy": 274,
      "barrier": 344
    }
  ]
}